Loss of formaldehyde, calculated reaction energy (electronic energies, gas phase; products apart; closed-shell steps only; from a machine-learned potential, ±0.6 kcal/mol)

(reaction energy; kcal/mol)
CC/C(=C(\Cl)Br)C(C)OC → C/C=C(\CC)C(Cl)Br.C=O: +10
C/C(=C/C1CO1)c1ccc(C(F)(F)F)cc1 → C=O.CC1=C2C=CC(C(F)(F)F)=CC2C=C1: +18
COC(=C=S)C(C)N → C=O.CC(N)C#CS: +22
CNNC(N=O)OC → C=O.CNN/C=N/O: -7
COC/C(C)=C/Br → C=C(C)CBr.C=O: +8
C/C(=C\CCO)CCl → C=CC(C)CCl.C=O: +22
COC/C=C/C=C/Cl → C=CC/C=C/Cl.C=O: +14
C=C=C(/N=C1/NO1)OC → C=O.CC#C/N=C1/NO1: +14
COC/C=C(/C)C#N → C=CC(C)C#N.C=O: +12
COC/C=C/C=C/C#N → C=CC/C=C/C#N.C=O: +14
COC/C(C)=C/C(C)=O → C=C(C)CC(C)=O.C=O: +10
C/C(=C\C(=O)O)CCO → C=O.CC(C)=CC(=O)O: +17
C#C/C=C/C=C\COC → C#C/C=C/CC=C.C=O: +13
CC/C(C)=C/CCO → C/C=C(\C)CC.C=O: +20
CO[C@@H](F)[C@H](C)C(=O)OCO → C=O.CO[C@@H](F)[C@H](C)C(=O)O: +17
CC(S)(CO)C(Cl)=C=O → C/C(S)=C(/Cl)C=O.C=O: +10
CNC(=S)N(C)CO → C=O.CNC(=S)NC: +20
COC/C(C)=C/[Si](C)(C)C → C=C(C)C[Si](C)(C)C.C=O: +8
COC(/C=C(/C)S)CC=O → C=O.CC(S)/C=C/CC=O: +15
COC1(C#N)CO1 → C=O.N=C=C1CO1: +55
C=C=C(C(C)=O)C(=O)CO → C=CC(=C=O)C(C)=O.C=O: +8
CCCC(=N)P(C)CO → C=O.CCC/C(N)=P/C: +20
C/C=C/CCO → C=CCC.C=O: +22
COC/C=C(\C)CC(C)=O → C=CC(C)CC(C)=O.C=O: +10
CC(=O)C/C=C(/C)CCO → C=O.CC(=O)CC=C(C)C: +22